Computed reactions, easiest found (gas phase, electronic energies; reactants and products apart; ±2 kJ/mol)

{"reactant": "CC(=O)OC(O)=S", "reactions_kj_mol": [{"product": "CC(=O)O.O=C=S", "reaction_energy": -85, "barrier": 35, "type": "loss of acetic acid"}, {"product": "CC(=O)OC(=O)S", "reaction_energy": -23, "barrier": 127, "type": "[1,3] hydrogen shift"}, {"product": "C=C=O.O=C(O)S", "reaction_energy": 84, "barrier": 139, "type": "loss of ketene"}]}


{"reactant": "C=CCC(N)=C=C=S", "reactions_kj_mol": [{"product": "C=CCC(=S)C#CN", "reaction_energy": 54, "barrier": 180, "type": "[3,3] sigmatropic shift"}, {"product": "N[C@@]12C#CSC[C@@H]1C2", "reaction_energy": 170, "barrier": 188}, {"product": "C#C.C=C(N)C=C=S", "reaction_energy": 162, "barrier": 302, "type": "loss of acetylene"}]}


{"reactant": "C#CO[SiH2]C.OCP1CC1", "reactions_kj_mol": [{"product": "C#CO[SiH](C)OCP1CC1.[H][H]", "reaction_energy": -104, "barrier": 141}, {"product": "C=C(OCP1CC1)O[SiH2]C", "reaction_energy": -185, "barrier": 174, "type": "addition"}, {"product": "C=PCCC=C=O.C[SiH2]O", "reaction_energy": -166, "barrier": 248}, {"product": "C[SiH2]O/C(=C/P1CC1)CO", "reaction_energy": -213, "barrier": 286}]}